Computed reactions and their energies (gas phase, no zero-point energy; relative to the pair in contact; products in contact; machine-learned potential, ±0.7 kcal/mol)

**C/[NH+]=C/CCO.N**
- CNCCC=O.[NH4+]: ΔE = 14.0 kcal/mol


**C=[N+]([O-])[O-].OCCC1CO1**
- O=[N+]([O-])CC(C[O-])CCO: ΔE = -10.6 kcal/mol
- C=[N+]([O-])O.[O-]C/C=C/CO: ΔE = 31.6 kcal/mol
- C[N+](=O)[O-].[O-]C/C=C/CO: ΔE = 17.6 kcal/mol


**O=P(O)(O)OCCCO.[Br-]**
- O=P([O-])(O)O.OCCCBr: ΔE = -1.2 kcal/mol